Reactions found by calculation (gas phase, electronic energies; reactants and products apart; closed-shell steps only; machine-learned potential, ±0.6 kcal/mol)

CS(=O)(=O)[NH:2][C:1](C)=O.[BrH:3]>>CS(=O)(=O)[NH2:2].C[C:1](=O)[Br:3]
broken C1-N2, Br3-H4; formed C1-Br3, N2-H4
Ea = 29 kcal/mol   ΔE +3 kcal/mol


CC(C)(C)CC(=[O:1])[NH2:2].[N+](#[CH:3])[O-:4]>>CC(C)(C)CC([O:1]/[CH:3]=N\[OH:4])=[NH:2]
broken N2-H5; formed O1-C3, H5-O4
Ea = 11 kcal/mol   ΔE -13 kcal/mol

CC(C)(C)C[C:1](N)=[O:2].[N+](#[CH:3])[O-:4]>>CC(C)(C)C[C:1]1(N)[O:2][CH:3]=N[O:4]1
formed C1-O4, O2-C3
Ea = 47 kcal/mol   ΔE -22 kcal/mol


C[C@H](CCN)[C@@H:1]([NH2:2])[NH:3]P>>CC(CCN)[CH:1]=[NH:2].P[NH2:3]
broken C1-N3, N2-H4; formed N3-H4
Ea = 62 kcal/mol   ΔE +14 kcal/mol

C[C@@H]([C@@H](N)NP)[CH2:1][CH2:2][NH2:3]>>C[C@@H]([C@@H](N)NP)[CH:1]=[CH2:2].[NH3:3]
broken C1-H4, C2-N3; formed N3-H4
Ea = 74 kcal/mol   ΔE +15 kcal/mol

C[C@H:1](CCN)[C@@H:2](N)[NH:3]P>>C[CH2:1]CCN.N/[CH:2]=[N:3]/P
broken C1-C2, N3-H4; formed C1-H4
Ea = 94 kcal/mol   ΔE +11 kcal/mol